Computed reactions, easiest found (electronic energies, gas phase; products apart, ions in contact; ±3 kJ/mol)

NS[C@@H]1[C@@H](Br)O[C@]1(N)Br
→ Br.N=C1O[C@H](Br)[C@H]1SN: Ea = 68 kJ/mol, energy change 42 kJ/mol  (loss of hydrogen bromide)
→ NSC(C=O)C(=[NH2+])Br.[Br-]: Ea = 118 kJ/mol, energy change -14 kJ/mol  (loss of bromide)